Isomers, calculated energies in kcal/mol (gas phase, no zero-point energy; best shapes found; ±0.7 kcal/mol)

C=C[C@@H]([C@@H](C)O)N(C)CO  0.0
CON1CCC[C@H]1[C@@H](C)O  14.2
C=C[C@@H]([C@@H](C)O)N(C)OC  36.1